Computed reactions, easiest found (gas phase, no zero-point energy; relative to separate molecules; products apart, ions in contact; closed-shell steps only; from a machine-learned potential, ±0.6 kcal/mol)

C/C=C/CO[C@@H](C)[C@@H](O)Cl

| product | barrier (kcal/mol) | reaction energy (kcal/mol) | kind |
|---|---|---|---|
| C/C=C/COC(C)C=O.Cl | 37.7 | +14.1 | loss of hydrogen chloride |
| C/C=C/CO/C(C)=C\O.Cl | 43.3 | +17.9 | loss of hydrogen chloride |
| C=CCC.CC(=O)C(O)Cl | 46.0 | +2.9 |  |
| CC[C@H]1CO[C@@H](C)[C@@]1(O)Cl | 90.0 | -17.5 |  |
| C/C=C/COCC.O=CCl | 95.9 | +15.6 |  |

C=C(O)N(C)C(=O)S

| product | barrier (kcal/mol) | reaction energy (kcal/mol) | kind |
|---|---|---|---|
| C/N=C(/C)O.O=C=S | 23.3 | -9.8 |  |
| C=C(O)N(C)C(O)=S | 33.1 | +2.9 | [1,3] hydrogen shift |
| C/N=C(\C)O.O=C=S | 34.8 | -11.1 |  |
| C=C(O)NC.O=C=S | 38.0 | 0.0 |  |
| CC(=O)N(C)C(=O)S | 50.0 | -18.5 | [1,3] hydrogen shift |

C=C(C(C)Br)N(C)C(C)C

| product | barrier (kcal/mol) | reaction energy (kcal/mol) | kind |
|---|---|---|---|
| Br.C=CC(=C)N(C)C(C)C | 44.7 | +22.1 | loss of hydrogen bromide |
| C=CC(=C)[NH+](C)C(C)C.[Br-] | 49.0 | +11.7 | loss of bromide |
| C/N=C(\C)C(C)Br.C=CC | 56.6 | +13.9 | loss of propene |
| C=C(NC)C(C)Br.C=CC | 74.8 | +15.8 | loss of propene |
| C[C@@H]1CC[C@@H]([C@@H](C)Br)N1C | 106.6 | -14.8 |  |

C[C@@]1(CN)CC[C@H](Br)S1

| product | barrier (kcal/mol) | reaction energy (kcal/mol) | kind |
|---|---|---|---|
| CC1(C[NH3+])CC=CS1.[Br-] | 37.5 | +4.0 | loss of bromide |
| C=C(CN)CCC(S)Br | 66.1 | +23.6 |  |
| C/C(=C/N)CCC(S)Br | 71.2 | +17.1 |  |
| C/C(=C/CC(S)Br)CN | 75.9 | +22.6 |  |
| NC[C@@H]1CC[C@H](Br)SC1 | 90.5 | +2.4 |  |

C/C=C(/NC)C([SiH3])S

| product | barrier (kcal/mol) | reaction energy (kcal/mol) | kind |
|---|---|---|---|
| CC/C(=C\S[SiH3])NC | 31.3 | -17.1 |  |
| CC/C(=N/C)C([SiH3])S | 64.2 | -0.6 | [1,3] hydrogen shift |

NN(C=O)C(=C=O)CO

| product | barrier (kcal/mol) | reaction energy (kcal/mol) | kind |
|---|---|---|---|
| NC1N=C(CO)C(=O)O1 | 39.4 | -45.6 |  |
| NC(=O)/C(CO)=N\C=O | 45.3 | -42.2 | [1,3] shift of a group |
| C=O.NN(C#CO)C=O | 54.8 | +54.0 | loss of formaldehyde |
| NN(C=O)C1COC1=O | 62.0 | -19.2 |  |
| C=O.NN(C=O)C=C=O | 65.8 | +24.0 | loss of formaldehyde |
| NN(C=O)C1=C(O)OC1 | 71.0 | +9.2 |  |

N#COC1=CCC1Cl

| product | barrier (kcal/mol) | reaction energy (kcal/mol) | kind |
|---|---|---|---|
| C=C/C(=C/Cl)OC#N | 32.5 | -5.2 | ring opening |
| Cl.N#COC1=CC=C1 | 72.5 | +55.2 | loss of hydrogen chloride |

CC(C)NC(CO)CS

| product | barrier (kcal/mol) | reaction energy (kcal/mol) | kind |
|---|---|---|---|
| CC(C)N.OC/C=C/S | 64.4 | +19.0 |  |
| C=CC.NC(CO)CS | 73.8 | +17.5 | loss of propene |
| C=C(CS)NC(C)C.O | 73.9 | +4.2 | loss of water |
| C=S.CC(C)NCCO | 73.9 | +27.5 |  |
| C=O.CC(C)NCCS | 93.4 | +20.8 | loss of formaldehyde |

FC1=CNO1.NCC#CSN

| product | barrier (kcal/mol) | reaction energy (kcal/mol) | kind |
|---|---|---|---|
| NC/C(=C\SN)C1(F)C=NO1 | 19.8 | -58.1 | addition |

CC1C(=O)N1C.COC#CCCl

| product | barrier (kcal/mol) | reaction energy (kcal/mol) | kind |
|---|---|---|---|
| COC(=C=CCl)[C@@]1(O)[C@@H](C)N1C | 31.5 | -28.1 | addition |

C[C@](Br)(N=O)[C@]1(C)CO1

| product | barrier (kcal/mol) | reaction energy (kcal/mol) | kind |
|---|---|---|---|
| CC1=[N+]([O-])COC1(C)Br | 53.0 | -33.6 |  |
| C/C(Br)=N\O.C=C1CO1 | 56.3 | +20.3 |  |
| C=C(CO)C(C)(Br)N=O | 62.3 | -7.0 |  |

C=C(Cl)C(N)F.C=CO[SiH2]C

| product | barrier (kcal/mol) | reaction energy (kcal/mol) | kind |
|---|---|---|---|
| C=C(Cl)[C@@H](F)N[C@H](C)O[SiH2]C | 58.4 | -22.4 | addition |
| C=C(Cl)[C@@H](F)N[C@@H](C)O[SiH2]C | 63.5 | -21.6 | addition |